Calculated relative energies of isomers, kcal/mol (gas phase, electronic energies; best shapes found; machine-learned potential, ±0.5 kcal/mol)

| isomer | energy |
|---|---|
| CC(C)(C)CCC=O | 0 |
| CC(C=O)C(C)(C)C | 0 |
| C=C(O)CC(C)(C)C | 4 |
| C/C(O)=C/C(C)(C)C | 5 |
| C/C(=C/O)C(C)(C)C | 10 |
| C=C(CO)C(C)(C)C | 12 |
| CC(C)(C)[C@@H]1C[C@@H]1O | 20 |

---

| isomer | energy |
|---|---|
| CCCC(=C=S)C[SiH3] | 0 |
| CCCC1(C=S)C[SiH2]1 | 2 |
| C[C@@H]1C[C@@]1(C=S)C[SiH3] | 3 |